Calculated reactions, lowest barriers found (gas phase, no zero-point energy; products apart; closed-shell steps only)

{
  "reactant": "CN1N[SiH2]NN=CC1=S",
  "reactions_kcal_mol": [
    {
      "product": "CN1N2[SiH2]NN=CC12S",
      "reaction_energy": 25.0,
      "barrier": 55.2,
      "error": 0.7
    },
    {
      "product": "CN1N[SiH2]NN=C=C1S",
      "reaction_energy": 41.4,
      "barrier": 60.8,
      "error": 0.6,
      "type": "[1,3] hydrogen shift"
    },
    {
      "product": "CN1N[SiH2]S/C1=C\\N=N",
      "reaction_energy": 15.6,
      "barrier": 62.5,
      "error": 0.7,
      "type": "[1,5] shift of a group"
    },
    {
      "product": "CN=N.S=C1C=NN[SiH2]1",
      "reaction_energy": 41.1,
      "barrier": 73.8,
      "error": 2.1
    },
    {
      "product": "CN1N[SiH](N)N=CC1=S",
      "reaction_energy": -46.7,
      "barrier": 75.1,
      "error": 2.1
    }
  ]
}